Loss of carbon dioxide, calculated barrier and reaction energy (electronic energies, gas phase; products apart; closed-shell steps only)

(barrier, reaction energy; kcal/mol)
C=NOC(=O)F | N=CF.O=C=O | 62.0 ± 0.5 | -48.0 ± 0.4
C=C1C=CC(OC=O)CC1 | C=C1CC=CCC1.O=C=O | 53.2 ± 0.4 | -13.0 ± 0.4
CN1CCC(=O)C(=O)O1 | CN1CCC1=O.O=C=O | 43.0 ± 2.1 | -52.9 ± 0.6
O=C(O)CC(Cl)CO | CC(Cl)CO.O=C=O | 78.8 ± 0.6 | -6.3 ± 0.6